Calculated reactions (gas phase, electronic energies; relative to separate molecules)

S=C(Cl)C1CS1.[C-]#[N+]C[C]N=S
- [S-][N+]#CC/N=C1\S[C@]1(Cl)[C@@H]1CS1: barrier 17.0 ± 0.8 kcal/mol  ([2+1] cycloaddition)
- C=C=NSSCC(C#N)C(=S)Cl: barrier 31.9 ± 0.9 kcal/mol
- S=C(Cl)C(C#[N+]CC#[N+][S-])C[S-]: barrier 33.7 ± 2.2 kcal/mol


C/C(=C\C(C)(Cl)C#N)N=O
- C=C(/C=C(\C)C#N)N=O.Cl: barrier 50.4 ± 2.1 kcal/mol  (loss of hydrogen chloride)
- C=C(N=O)[C@H]1C(=N)[C@@]1(C)Cl: barrier 68.1 ± 0.7 kcal/mol


COCC(C)=C=C(C)C(O)F
- COCC(C)=C=C(C)C=O.F: barrier 40.1 ± 0.8 kcal/mol  (loss of hydrogen fluoride)
- CC#CC(C)COC.O=CF: barrier 40.2 ± 0.8 kcal/mol
- C=C(C)/C=C(\C)C(O)F.C=O: barrier 47.0 ± 0.8 kcal/mol  (loss of formaldehyde)
- COC/C(C)=C\[C@]1(C)O[C@@H]1F: barrier 49.1 ± 0.8 kcal/mol
- COC/C(C)=C\C(C)(F)C=O: barrier 53.7 ± 0.8 kcal/mol
- COC/C(C)=C/C(C)(F)C=O: barrier 55.4 ± 0.8 kcal/mol


CC1(C)ON[SiH2]C1ON
- CC(C)(C=O)ON[SiH2]N: barrier 26.8 ± 0.6 kcal/mol